Computed reactions, easiest found (electronic energies, gas phase; reactants and products apart; ±0.8 kcal/mol)

Start: CN(C)/C=C/C#N.FB(F)F
- CN(C)[C@H](F)[C@H](C#N)B(F)F: ΔE = 24 kcal/mol, barrier 27 kcal/mol
- CN(C)/C=C(/C#N)B(F)F.F: ΔE = 28 kcal/mol, barrier 44 kcal/mol
- CN(C)[C@H](B(F)F)[C@@H](F)C#N: ΔE = 39 kcal/mol, barrier 63 kcal/mol